Computed activation energies (electronic energies, gas phase; ±0.02 eV)

Start: C[BH-](Br)/C(N)=[O+]/C#N

| product | barrier (eV) | kind |
|---|---|---|
| CC(N)(BBr)OC#N | 0.98 | [1,2] shift of a group |
| C[BH-](Br)C#[NH+].N=C=O | 1.71 | loss of isocyanic acid |
| Br.CBC(=N)OC#N | 2.24 | loss of hydrogen bromide |